Calculated reactions (gas phase, electronic energies; relative to separate molecules; closed-shell steps only; machine-learned potential)

Reactant: CCC(N)(N)CC(C)=O
Product: CCC(=N)CC(C)=O.N
Barrier: 226 ± 3 kJ/mol

Reactant: CCC(N)(N)CC(C)=O
Product: C=C(O)CC(N)(N)CC
Barrier: 290 ± 3 kJ/mol

Reactant: CCC(N)(N)CC(C)=O
Product: CCC(N)(N)/C=C(/C)O
Barrier: 318 ± 3 kJ/mol

Reactant: CCC(N)(N)CC(C)=O
Product: C.CCC1(N)CC(=O)N1
Barrier: 392 ± 3 kJ/mol

Reactant: CCC(N)(N)CC(C)=O
Product: CC.CC(=O)CC(=N)N
Barrier: 414 ± 3 kJ/mol


Reactant: SC1=C=CCOC1
Product: S=C1C=CCOC1
Barrier: 108 ± 2 kJ/mol

Reactant: SC1=C=CCOC1
Product: C=CC#CS.C=O
Barrier: 132 ± 2 kJ/mol

Reactant: SC1=C=CCOC1
Product: C#CC(=C)S.C=O
Barrier: 144 ± 2 kJ/mol


Reactant: CC(C)OC(=O)CBr
Product: C=CC.O=C(O)CBr
Barrier: 214 ± 2 kJ/mol

Reactant: CC(C)OC(=O)CBr
Product: CC(C)O/C(O)=C\Br
Barrier: 292 ± 2 kJ/mol

Reactant: CC(C)OC(=O)CBr
Product: CC(C)O.O=C=CBr
Barrier: 319 ± 2 kJ/mol

Reactant: CC(C)OC(=O)CBr
Product: CC(=O)CBr.CC=O
Barrier: 384 ± 2 kJ/mol


Reactant: CCC(C)([SiH3])/C=N/NC
Product: CCC(C)([SiH3])/[C-]=N/[NH2+]C
Barrier: 234 ± 3 kJ/mol

Reactant: CCC(C)([SiH3])/C=N/NC
Product: CCC(C)([SiH3])C#N.CN
Barrier: 236 ± 3 kJ/mol

Reactant: CCC(C)([SiH3])/C=N/NC
Product: C=C.CNN/C=C(\C)[SiH3]
Barrier: 252 ± 3 kJ/mol


Reactant: CCC(C)OC(=O)CCl
Product: C=CCC.O=C(O)CCl
Barrier: 210 ± 3 kJ/mol

Reactant: CCC(C)OC(=O)CCl
Product: C/C=C\C.O=C(O)CCl
Barrier: 212 ± 3 kJ/mol

Reactant: CCC(C)OC(=O)CCl
Product: CCC(C)O/C(O)=C\Cl
Barrier: 291 ± 3 kJ/mol

Reactant: CCC(C)OC(=O)CCl
Product: CCC(C)O.O=C=CCl
Barrier: 343 ± 3 kJ/mol


Reactant: C=C(C)C#CC=C=C(C)O
Product: C=C(C)C#C/C=C1\CC1O
Barrier: 359 ± 2 kJ/mol

Reactant: C=C(C)C#CC=C=C(C)O
Product: C#CC#CC(=C)CC(C)O
Barrier: 467 ± 2 kJ/mol


Reactant: C/N=C(/O)ON.CC/C=C/Br
Product: C=N[C@](O)(ON)[C@H](Br)CCC
Barrier: 169 ± 3 kJ/mol

Reactant: C/N=C(/O)ON.CC/C=C/Br
Product: C=N[C@](O)(ON)[C@H](CC)CBr
Barrier: 170 ± 3 kJ/mol


Reactant: [OH2+]C[SiH3]
Product: C[SiH2][OH2+]
Barrier: 92 ± 1 kJ/mol

Reactant: [OH2+]C[SiH3]
Product: [H][H].[OH+]=C[SiH3]
Barrier: 256 ± 1 kJ/mol